Isomers, calculated energies in kcal/mol (electronic energies, gas phase; best shapes found; machine-learned potential, ±0.6 kcal/mol)

C[C@@H]1CC[C@]1(C)C=N  0.0
C=CCC/C(C)=C/N  0.7
CCC(C)C(C)=C=N  3.0

C/C(=C\N)C(C)NC=O  0.0
CC1=C(N)[C@@H](O)N[C@@H]1C  3.8
C/C(=C(\N)C=O)C(C)N  9.7
C[C@@]1(/C(N)=C\O)C[C@H]1N  32.4
C/C(=C1\N[C@@H]1O)[C@@H](C)N  43.3
C[C@@H](N)[C@@]1(C)C(=N)[C@@H]1O  44.4

CC1(C)COCC(O)S1  0.0
C[C@@H]1COC[C@H](O)SC1  6.0
C=C(O)SC(C)(C)CO  7.9
CC(C)(S)COCC=O  12.7
CC(C)(S)CO/C=C\O  17.2
CC(C)(O)COCC=S  18.4
CC(C)(S)CO/C=C/O  20.8
C=C(C)COCC(O)S  21.6

N=C1S[S+]2C[BH-]2C1=N  0.0
S=C1NNC12[BH-]1C[S+]12  38.6
SC1=NNC12[BH-]1C[S+]12  46.1
S=C1N[NH+]=C1[BH-]1CS1  55.2
S=C/[BH-]=C1/N[NH+]=C1S  58.1